Calculated reaction path (gas phase, no zero-point energy; ±0.7 kcal/mol)

COCOCc1ccncc1.[OH-] → COCOC=C1C=C[N-]C=C1.O (hydrogen transfer between molecules)

Reactant (Å):
C 0.67 -0.45 -2.06
O 2.03 -0.13 -1.77
C 2.41 -0.49 -0.48
O 1.95 0.41 0.51
C 0.90 -0.08 1.34
C -0.43 0.53 0.98
C -0.65 1.91 1.01
C -1.90 2.40 0.69
N -2.94 1.64 0.34
C -2.72 0.32 0.30
C -1.50 -0.29 0.61
H 0.35 -1.35 -1.51
H 0.02 0.39 -1.79
H 0.60 -0.62 -3.13
H 3.50 -0.42 -0.48
H 2.05 -1.50 -0.24
H 1.15 0.20 2.36
H 0.81 -1.17 1.25
H 0.16 2.58 1.28
H -2.09 3.47 0.71
H -3.56 -0.29 0.00
H -1.32 -1.36 0.52
O 0.17 -2.74 0.17
H 0.13 -3.70 0.16

Transition state (Å), 11 kcal/mol above it:
C 2.24 -1.04 -2.13
O 3.04 -0.19 -1.32
C 2.59 -0.15 0.01
O 1.39 0.51 0.21
C 0.25 -0.36 0.45
C -0.91 0.47 0.79
C -0.92 1.87 0.75
C -2.08 2.56 1.07
N -3.24 1.99 1.41
C -3.23 0.64 1.42
C -2.13 -0.14 1.12
H 2.18 -2.05 -1.70
H 1.22 -0.68 -2.22
H 2.72 -1.08 -3.10
H 3.37 0.41 0.54
H 2.53 -1.18 0.41
H 0.49 -1.00 1.31
H -0.14 -1.23 -0.49
H -0.02 2.41 0.49
H -2.08 3.64 1.06
H -4.17 0.17 1.67
H -2.21 -1.22 1.11
O -0.63 -2.12 -1.28
H -0.50 -2.96 -0.83

Product (Å), at -4 kcal/mol:
C 1.52 0.08 -1.96
O 2.69 0.44 -1.24
C 2.77 -0.19 0.01
O 1.89 0.30 0.97
C 0.71 -0.45 1.15
C -0.51 0.18 1.02
C -0.70 1.49 0.45
C -1.97 1.99 0.26
N -3.13 1.39 0.58
C -2.96 0.17 1.15
C -1.75 -0.44 1.40
H 1.43 -1.00 -2.06
H 0.62 0.46 -1.48
H 1.62 0.53 -2.95
H 3.78 0.02 0.36
H 2.62 -1.27 -0.11
H 0.82 -1.29 1.83
H -0.05 -1.87 -0.32
H 0.16 2.08 0.17
H -2.07 2.98 -0.18
H -3.87 -0.34 1.44
H -1.74 -1.42 1.87
O -0.60 -2.47 -0.86
H -1.48 -2.10 -0.73

Bond lengths, start to saddle to product (Å; atoms in order): C5–H18 1.10, 1.35, 2.18; H18–O23 2.00, 1.29, 0.98


C#CC(O)(CN)NC → C#CC(=O)CN.CN (loss of methylamine)

Reactant (Å):
C -1.24 0.04 2.50
C -0.54 0.04 1.52
C 0.25 -0.05 0.27
O 1.36 0.81 0.44
C 0.71 -1.50 0.07
N 1.62 -1.71 -1.04
N -0.48 0.37 -0.91
C -1.11 1.69 -0.81
H -1.84 0.06 3.37
H 1.80 0.83 -0.42
H 1.18 -1.84 0.99
H -0.19 -2.12 -0.08
H 2.54 -1.34 -0.82
H 1.28 -1.24 -1.87
H -1.18 -0.33 -1.12
H -1.88 1.73 -0.03
H -0.35 2.42 -0.57
H -1.55 1.94 -1.77

Transition state (Å), 38 kcal/mol above it:
C -0.95 0.44 2.55
C -0.30 0.24 1.56
C 0.50 -0.07 0.36
O 1.71 0.54 0.27
C 0.55 -1.59 0.16
N 1.41 -2.01 -0.94
N -0.11 0.62 -0.90
C -1.14 1.65 -0.71
H -1.50 0.63 3.44
H 1.03 0.97 -0.84
H 0.96 -1.99 1.09
H -0.45 -2.01 0.04
H 2.24 -1.43 -0.93
H 0.96 -1.90 -1.84
H -0.36 -0.04 -1.62
H -2.06 1.22 -0.32
H -0.77 2.39 -0.01
H -1.34 2.13 -1.67

Product (Å), at 5 kcal/mol:
C -0.22 0.89 3.31
C 0.32 0.54 2.29
C 0.93 0.04 1.06
O 1.60 0.76 0.35
C 0.66 -1.42 0.76
N 1.19 -1.92 -0.48
N -0.31 0.39 -2.08
C -1.48 1.04 -1.49
H -0.67 1.23 4.21
H 0.53 0.89 -1.82
H 1.05 -1.99 1.61
H -0.42 -1.56 0.79
H 2.18 -1.73 -0.53
H 0.75 -1.41 -1.24
H -0.37 0.43 -3.09
H -2.37 0.46 -1.72
H -1.37 1.06 -0.40
H -1.64 2.07 -1.82

Bond lengths, start to saddle to product (Å; atoms in order): C3–N7 1.45, 1.56, 3.40; O4–H10 0.96, 1.37, 2.42; N7–H10 2.37, 1.20, 1.01